[R]C1CC=CCC1: calculated barriers for 5 substituents R (gas phase, electronic energies; closed-shell steps only; lowest routes found; from a machine-learned potential, ±0.4 kcal/mol)

R = mercapto: SC1CC=CCC1 → C=CCCC(=C)S

| R | barrier (kcal/mol) | reaction energy (kcal/mol) |
|---|---|---|
| cyclobutyl | 89.8 | 21.9 |
| chloromethyl | 91.8 | 22.7 |
| isopropyl | 89.3 | 21.5 |
| mercapto | 93.7 | 21.7 |
| oxiranyl | 89.7 | 22.3 |